Loss of acetaldehyde: 6 computed examples (gas phase, no zero-point energy; products apart; closed-shell steps only; ±0.6 kcal/mol)

(barrier, reaction energy; kcal/mol)
CC(O)SC(C)(C)C>>CC(C)(C)S.CC=O  50  13
CCONC(=O)NC>>CC=O.CNC(=N)O  55  -16
C=COC(C)(O)O>>CC(=O)O.CC=O  27  -13
C=C[C@](C)(C#N)[C@H](C)O>>C=CC(C)C#N.CC=O  87  15
C/C(CC(C)O)=N\S>>C=C(C)NS.CC=O  39  26
C=C[C@](C)(C#N)[C@H](C)O>>C/C=C(\C)C#N.CC=O  42  10